Isomers by computed energy, kcal/mol (gas phase, no zero-point energy; best shapes found; ±0.5 kcal/mol)

NC(=O)SCCCS < NC(=O)C(CS)CS < N[C@@]1(O)SC[C@@H]1CS
0.0, 1.2, 22.6

C=C(F)OC1C=CCS1 < C=CCC(=S)OC(=C)F < C=C/C=C(\S)OC(=C)F
0.0, 11.1, 18.8

FC#COCN1CC1 < FC#CON1CCC1 < FC1=[C-]O[N+]12CCC2
0.0, 22.1, 42.9

C=C/C(Br)=C\C=O < O/C=C1\CC=C1Br < C=CC(Br)=C=CO < C#C/C(Br)=C\CO < C/C=C(/Br)C#CO < C/C=C(\Br)C#CO < CC1C(Br)=C1C=O
0.0, 17.0, 22.7, 27.7, 29.8, 30.0, 33.8